Computed reactions, easiest found (electronic energies, gas phase; products apart, ions in contact; closed-shell steps only; machine-learned potential)

reactant: C#C[C@@](O)(Br)[C@H](C)SC
product: Br.C#CC(=O)C(C)SC
reaction energy: 10.2 ± 0.7 kcal/mol
barrier: 32.0 ± 0.7 kcal/mol

reactant: C#C[C@@](O)(Br)[C@H](C)SC
product: CSC(C)C(O)=C=CBr
reaction energy: -2.3 ± 0.6 kcal/mol
barrier: 35.2 ± 0.7 kcal/mol

reactant: C#C[C@@](O)(Br)[C@H](C)SC
product: Br.C#C/C(O)=C(/C)SC
reaction energy: 14.8 ± 0.7 kcal/mol
barrier: 38.4 ± 0.6 kcal/mol

reactant: C#C[C@@](O)(Br)[C@H](C)SC
product: C=C1C(=O)C(C)[S+]1C.[Br-]
reaction energy: 7.0 ± 0.6 kcal/mol
barrier: 58.4 ± 0.6 kcal/mol

reactant: C#C[C@@](O)(Br)[C@H](C)SC
product: C=C=C(O)Br.C=CSC
reaction energy: 28.1 ± 0.6 kcal/mol
barrier: 65.8 ± 0.6 kcal/mol

reactant: C#C[C@@](O)(Br)[C@H](C)SC
product: C=C1O[C@]1(Br)[C@H](C)SC
reaction energy: 4.5 ± 0.6 kcal/mol
barrier: 70.1 ± 0.6 kcal/mol

reactant: C#C[C@@](O)(Br)[C@H](C)SC
product: CC1SCCC(Br)=C1O
reaction energy: -40.4 ± 0.6 kcal/mol
barrier: 75.4 ± 0.6 kcal/mol

---

reactant: CO[C@@H](C)[C@]12CO[C@H](C1)C2
product: CO[C@@H](C)C1=CO[C@@H](C)C1
reaction energy: -18.9 ± 0.4 kcal/mol
barrier: 67.9 ± 2.0 kcal/mol

reactant: CO[C@@H](C)[C@]12CO[C@H](C1)C2
product: CO[C@@H](C)[C@]1(C)C[C]OC1
reaction energy: 24.0 ± 0.4 kcal/mol
barrier: 68.0 ± 0.4 kcal/mol

reactant: CO[C@@H](C)[C@]12CO[C@H](C1)C2
product: CO[C@@H](C)C1=C[C@H](C)OC1
reaction energy: -15.2 ± 0.4 kcal/mol
barrier: 68.1 ± 2.1 kcal/mol

reactant: CO[C@@H](C)[C@]12CO[C@H](C1)C2
product: CO[C@@H](C)[C@@]1(CO)C=CC1
reaction energy: 6.2 ± 0.4 kcal/mol
barrier: 77.6 ± 0.4 kcal/mol

---

reactant: CC(=C=S)[C@@H]1C[C@@H]1C
product: C=CC/C=C(/C)C=S
reaction energy: -8.3 ± 0.6 kcal/mol
barrier: 39.7 ± 0.6 kcal/mol

reactant: CC(=C=S)[C@@H]1C[C@@H]1C
product: C/C=C\C=C(\C)C=S
reaction energy: -14.8 ± 0.6 kcal/mol
barrier: 47.1 ± 2.1 kcal/mol

reactant: CC(=C=S)[C@@H]1C[C@@H]1C
product: CC1=CCC(C)C1=S
reaction energy: -37.2 ± 0.6 kcal/mol
barrier: 49.2 ± 0.6 kcal/mol

reactant: CC(=C=S)[C@@H]1C[C@@H]1C
product: C=C(C)CC(C)=C=S
reaction energy: -6.5 ± 0.6 kcal/mol
barrier: 64.9 ± 2.1 kcal/mol

---

reactant: CC(=O)CN(C)/C=C\C(F)(F)F
product: C/C([O-])=C/[N+](C)=C\CC(F)(F)F
reaction energy: 10.4 ± 0.8 kcal/mol
barrier: 46.6 ± 0.8 kcal/mol

reactant: CC(=O)CN(C)/C=C\C(F)(F)F
product: C=C1CN(C)C(CC(F)(F)F)O1
reaction energy: -0.2 ± 0.8 kcal/mol
barrier: 47.8 ± 1.0 kcal/mol

reactant: CC(=O)CN(C)/C=C\C(F)(F)F
product: C=C(O)CN(C)/C=C\C(F)(F)F
reaction energy: 12.4 ± 0.8 kcal/mol
barrier: 70.2 ± 0.8 kcal/mol

---

reactant: N/C=C1/N=CCN1
product: N/C=C1/[N-]CC=[NH+]1
reaction energy: 39.4 ± 0.5 kcal/mol
barrier: 60.0 ± 0.5 kcal/mol

reactant: N/C=C1/N=CCN1
product: NCC1=NCC=N1
reaction energy: -6.6 ± 0.5 kcal/mol
barrier: 68.9 ± 0.5 kcal/mol

reactant: N/C=C1/N=CCN1
product: [NH2+]=CC1=NCC[N-]1
reaction energy: 30.9 ± 2.1 kcal/mol
barrier: 70.9 ± 0.5 kcal/mol

reactant: N/C=C1/N=CCN1
product: NCc1ncc[nH]1
reaction energy: -22.7 ± 0.5 kcal/mol
barrier: 77.2 ± 0.5 kcal/mol

reactant: N/C=C1/N=CCN1
product: N=CC1=NCCN1
reaction energy: -3.7 ± 0.5 kcal/mol
barrier: 88.8 ± 0.5 kcal/mol

---

reactant: C=N/C(C=C=O)=C\C
product: C=NC1=CC(=O)C1C
reaction energy: -1.0 ± 0.6 kcal/mol
barrier: 26.4 ± 0.6 kcal/mol

reactant: C=N/C(C=C=O)=C\C
product: C=C/C(C=C=O)=N\C
reaction energy: -1.1 ± 0.6 kcal/mol
barrier: 35.6 ± 0.6 kcal/mol

reactant: C=N/C(C=C=O)=C\C
product: C#COCN=C=CC
reaction energy: 50.0 ± 0.6 kcal/mol
barrier: 67.5 ± 0.6 kcal/mol

reactant: C=N/C(C=C=O)=C\C
product: C=C/C(=C\[C]O)N=C
reaction energy: 45.0 ± 0.6 kcal/mol
barrier: 71.0 ± 0.6 kcal/mol

---

reactant: NC(=S)N1NC1=O
product: N=c1nc(N)so1
reaction energy: -33.2 ± 0.5 kcal/mol
barrier: 21.2 ± 2.1 kcal/mol

reactant: NC(=S)N1NC1=O
product: Nc1nc(=O)[nH]s1
reaction energy: -53.4 ± 0.5 kcal/mol
barrier: 30.6 ± 2.1 kcal/mol

reactant: NC(=S)N1NC1=O
product: N=C=S.NN=C=O
reaction energy: -5.1 ± 0.5 kcal/mol
barrier: 31.9 ± 0.5 kcal/mol

reactant: NC(=S)N1NC1=O
product: NC(=S)NN=C=O
reaction energy: -25.1 ± 0.5 kcal/mol
barrier: 41.2 ± 0.5 kcal/mol

reactant: NC(=S)N1NC1=O
product: [NH2+]=c1[nH]nc([O-])s1
reaction energy: -28.3 ± 0.5 kcal/mol
barrier: 41.3 ± 0.5 kcal/mol

reactant: NC(=S)N1NC1=O
product: N=C(S)N1NC1=O
reaction energy: 11.6 ± 0.5 kcal/mol
barrier: 42.7 ± 0.5 kcal/mol

---

reactant: CC(Cl)C(=O)C(F)=S
product: C=CC(=O)C(F)=S.Cl
reaction energy: 17.1 ± 0.6 kcal/mol
barrier: 61.9 ± 0.6 kcal/mol

reactant: CC(Cl)C(=O)C(F)=S
product: C=CCl.O=C=C(F)S
reaction energy: 45.6 ± 0.6 kcal/mol
barrier: 62.2 ± 0.6 kcal/mol

reactant: CC(Cl)C(=O)C(F)=S
product: C/C(Cl)=C(\O)C(F)=S
reaction energy: 2.1 ± 0.6 kcal/mol
barrier: 73.4 ± 0.6 kcal/mol

reactant: CC(Cl)C(=O)C(F)=S
product: O=C(CCCl)C(F)=S
reaction energy: -0.7 ± 0.6 kcal/mol
barrier: 78.5 ± 0.6 kcal/mol

---

reactant: C=CCCN(C)/C=C/C1CO1
product: C=CCCN(C)C/C=C\C=O
reaction energy: -14.9 ± 0.8 kcal/mol
barrier: 41.0 ± 0.8 kcal/mol

reactant: C=CCCN(C)/C=C/C1CO1
product: C=CCCN(C)/C=C/C(C)=O
reaction energy: -34.5 ± 0.8 kcal/mol
barrier: 63.7 ± 2.2 kcal/mol

reactant: C=CCCN(C)/C=C/C1CO1
product: CN1CCCC/C1=C\C1CO1
reaction energy: -21.3 ± 0.8 kcal/mol
barrier: 109.0 ± 0.8 kcal/mol

---

reactant: CCCc1ccc(C)n1C
product: CCCC1=NC(C)(C)C=C1
reaction energy: 5.4 ± 0.7 kcal/mol
barrier: 61.9 ± 0.7 kcal/mol

---

reactant: NNC1C=CC1=O
product: NN/C=C/C=C=O
reaction energy: -4.1 ± 0.5 kcal/mol
barrier: 23.7 ± 0.5 kcal/mol

reactant: NNC1C=CC1=O
product: NN/C=C\C=C=O
reaction energy: -4.8 ± 0.5 kcal/mol
barrier: 34.1 ± 0.5 kcal/mol

reactant: NNC1C=CC1=O
product: C=CC(=O)/C=N/N
reaction energy: -18.8 ± 0.5 kcal/mol
barrier: 61.3 ± 0.5 kcal/mol

reactant: NNC1C=CC1=O
product: O=C1C[C@@H]2NN[C@H]12
reaction energy: 13.7 ± 0.5 kcal/mol
barrier: 64.7 ± 0.5 kcal/mol

reactant: NNC1C=CC1=O
product: C=CC1NNC1=O
reaction energy: -12.7 ± 0.5 kcal/mol
barrier: 69.3 ± 0.5 kcal/mol

---

reactant: CN1COCN=C1O
product: CN1COCNC1=O
reaction energy: -12.4 ± 0.6 kcal/mol
barrier: 33.1 ± 0.6 kcal/mol

reactant: CN1COCN=C1O
product: C=N/C(O)=N/C.C=O
reaction energy: 33.6 ± 0.6 kcal/mol
barrier: 38.0 ± 0.6 kcal/mol

reactant: CN1COCN=C1O
product: CNCOCN=C=O
reaction energy: 4.6 ± 0.6 kcal/mol
barrier: 48.9 ± 0.6 kcal/mol